Lowest calculated barriers found (electronic energies, gas phase; reactants and products apart; closed-shell steps only)

**O=C=C=CC(=S)C(O)S**

| product | reaction energy (kcal/mol) | barrier (kcal/mol) |
|---|---|---|
| O=C=C=C[C@]1(S)S[C@H]1O | 0.8 ± 0.6 | 32.5 ± 0.7 |
| O.O=C=C=CC(=S)C=S | 14.4 ± 0.7 | 37.4 ± 0.6 |
| O=C=C=CC(=S)C=O.S | 16.7 ± 0.6 | 51.8 ± 0.6 |
| O=C=C=C/C(S)=C(\O)S | -13.6 ± 0.7 | 57.3 ± 2.1 |

**CC#CC=N.OCC=S**

| product | reaction energy (kcal/mol) | barrier (kcal/mol) |
|---|---|---|
| CC#C/C=[NH+]\C([S-])CO | -0.7 ± 0.6 | 11.6 ± 0.6 |
| CC#CC(N)S/C=C/O | -18.1 ± 0.6 | 22.6 ± 0.6 |
| CC(=C=C=N)SCCO | -20.6 ± 0.6 | 24.1 ± 0.6 |
| CC(=C=CN)OCC=S | -13.2 ± 0.6 | 35.0 ± 0.7 |

**CC1C(=O)CC1=S**

| product | reaction energy (kcal/mol) | barrier (kcal/mol) |
|---|---|---|
| C/C=C1\CC(=O)S1 | -14.3 ± 0.5 | 44.2 ± 2.1 |
| CC1C(=O)C=C1S | -1.3 ± 0.5 | 53.1 ± 0.5 |
| CC1=C(O)CC1=S | 1.4 ± 0.5 | 70.1 ± 0.5 |
| CC1C(=S)C=C1O | 3.9 ± 0.5 | 73.0 ± 0.5 |

**C#C[C@H]1OC=CCS[C@]1(C)Br**

| product | reaction energy (kcal/mol) | barrier (kcal/mol) |
|---|---|---|
| C[C@@]1(Br)C=C=C[C@H](C=O)CS1 | -12.1 ± 0.8 | 33.8 ± 0.8 |
| C=C1C2OC=C[CH-][S+]1C2(C)Br | 20.2 ± 0.8 | 56.5 ± 2.1 |
| C=C=CO/C=C\CSC(=C)Br | 18.5 ± 0.8 | 60.1 ± 0.8 |

**CC1=C(C)C(F)CC1=N**

| product | reaction energy (kcal/mol) | barrier (kcal/mol) |
|---|---|---|
| CC1=C(C)C(=N)C=C1.F | 16.7 ± 0.6 | 56.4 ± 0.6 |
| CC1=C(N)CC(F)=C1C | 9.6 ± 0.6 | 86.4 ± 0.7 |
| C/C(C#N)=C(\C)C(C)F | 5.8 ± 0.6 | 96.5 ± 0.7 |
| CC(=C=N)/C(C)=C(\C)F | 31.4 ± 0.6 | 109.0 ± 0.6 |

**CC(=C=NC(=N)O)C(C)CO**

| product | reaction energy (kcal/mol) | barrier (kcal/mol) |
|---|---|---|
| CC(=C=NC(N)=O)C(C)CO | -17.2 ± 0.8 | 37.0 ± 0.8 |
| C[C@@H](C#N)[C@H](C)CO.N#CO | -0.5 ± 0.8 | 39.9 ± 0.8 |
| C/C=C(C)/C=N/C(=N)O.C=O | 3.9 ± 0.8 | 49.8 ± 0.8 |
| CC(CO)C1=C(/N=C(\N)O)C1 | 15.1 ± 0.8 | 54.3 ± 0.8 |
| C/C=C/O.CC#CNC(=N)O | 25.9 ± 0.8 | 59.0 ± 0.8 |
| CN/C(O)=N\C#CC(C)CO | 9.2 ± 0.8 | 87.0 ± 0.8 |